Lowest calculated barriers found (gas phase, electronic energies; products apart; closed-shell steps only)

# C=C(C)NC(=O)O

| product | reaction energy (kcal/mol) | barrier (kcal/mol) |
|---|---|---|
| C=C(C)N.O=C=O | 1.4 ± 0.5 | 45.8 ± 0.5 |
| C=C(C)N=C(O)O | 17.6 ± 0.5 | 51.2 ± 0.5 |
| C=C(C)N=C=O.O | 21.8 ± 0.5 | 57.2 ± 0.5 |
| CC(C)=NC(=O)O | 2.6 ± 0.5 | 68.2 ± 0.5 |
| C#CC.N=C(O)O | 52.0 ± 0.5 | 74.0 ± 0.5 |
| C=C=C.N=C(O)O | 53.4 ± 0.5 | 75.8 ± 0.5 |
| C=C1CC(O)(O)N1 | 35.6 ± 0.5 | 85.3 ± 0.5 |
| C.C=C=NC(=O)O | 38.0 ± 0.5 | 104.9 ± 0.5 |
| CC1=NC(O)OC1 | 20.4 ± 0.5 | 110.6 ± 2.1 |

# N#CCNC(=O)O

| product | reaction energy (kcal/mol) | barrier (kcal/mol) |
|---|---|---|
| N#CCN.O=C=O | 1.7 ± 0.5 | 47.5 ± 0.5 |
| N#CCN=C(O)O | 18.1 ± 0.5 | 51.6 ± 0.5 |
| N#CCN=C=O.O | 25.1 ± 0.5 | 58.3 ± 0.5 |
| N=C1CNC(=O)O1 | 0.5 ± 0.5 | 66.6 ± 0.5 |
| C=NC(=O)O.[C-]#[NH+] | 50.3 ± 0.5 | 71.6 ± 0.5 |
| N#CC1NC1(O)O | 43.5 ± 0.5 | 74.7 ± 0.5 |
| N=C1CN1C(=O)O | 40.7 ± 0.5 | 90.1 ± 0.5 |

# O=CN(C(=O)O)c1ccco1

| product | reaction energy (kcal/mol) | barrier (kcal/mol) |
|---|---|---|
| O/C=N/c1ccco1.O=C=O | 2.0 ± 0.8 | 13.0 ± 0.8 |
| O=C/N=C1/CC=CO1.O=C=O | 8.6 ± 0.8 | 45.7 ± 0.8 |
| O=C/N=C1\CC=CO1.O=C=O | 6.9 ± 0.8 | 48.6 ± 0.8 |
| O=C1OC(O)N1c1ccco1 | 20.0 ± 0.8 | 71.2 ± 0.8 |
| O=C=Nc1ccco1.O=C=O.[H][H] | 19.9 ± 0.8 | 74.3 ± 0.9 |
| O=CO/C=C\C=C=NC(=O)O | 35.2 ± 0.8 | 80.2 ± 0.8 |
| C=C=CC(=O)N(C=O)C(=O)O | 25.7 ± 0.8 | 93.8 ± 0.8 |

# CN(C)N1CCCC1

| product | reaction energy (kcal/mol) | barrier (kcal/mol) |
|---|---|---|
| [CH2-][NH+](C)N1CCCC1 | 59.9 ± 0.6 | 86.2 ± 0.6 |

# N=CC(CN)CO

| product | reaction energy (kcal/mol) | barrier (kcal/mol) |
|---|---|---|
| C=O.N/C=C/CN | 23.5 ± 0.5 | 33.9 ± 0.5 |
| C=N.N/C=C/CO | 25.8 ± 0.5 | 47.0 ± 0.5 |
| N/C=C(\CN)CO | 0.2 ± 0.5 | 53.5 ± 0.5 |
| N[C@@H]1NC[C@H]1CO | 10.4 ± 0.5 | 64.9 ± 0.5 |
| C=C(C=N)CN.O | 9.6 ± 0.5 | 66.0 ± 0.5 |
| N/C=C(/CN)CO | 4.1 ± 0.5 | 71.1 ± 0.5 |
| C=O.N=CCCN | 20.3 ± 0.5 | 94.2 ± 0.5 |
| C=N.N=CCCO | 21.7 ± 0.5 | 103.6 ± 0.5 |
| C#N.NCCCO | 8.8 ± 0.5 | 104.2 ± 2.1 |

# O=C1C=CC([O-])(O)C=C1C(F)F

| product | reaction energy (kcal/mol) | barrier (kcal/mol) |
|---|---|---|
| O=C1C=CC([O-])=C(C(F)F)C1O | -8.8 ± 0.8 | 11.8 ± 0.8 |
| O=C1C=C(C(F)F)C([O-])=CC1O | -2.0 ± 0.8 | 17.8 ± 0.8 |
| O=C1C=CC([O-])(O)C(C(F)F)=C1 | -1.5 ± 0.8 | 23.9 ± 0.8 |